Computed reactions, easiest found (gas phase, electronic energies; reactants and products apart; closed-shell steps only; ±2 kJ/mol)

CC(/C=N/O)N(C)C

| product | barrier (kJ/mol) | reaction energy (kJ/mol) |
|---|---|---|
| CC(/C=[NH+]/[O-])N(C)C | 239 | 45 |
| C/C=C/NO.C=NC | 239 | 114 |
| C/C=C\NO.C=NC | 243 | 117 |
| CC(C#N)N(C)C.O | 246 | -137 |
| C/C(=C\NO)N(C)C | 307 | 44 |
| CC(CN=O)N(C)C | 321 | 69 |

---

C/C=C/N1CO1.N=NCCOO

| product | barrier (kJ/mol) | reaction energy (kJ/mol) |
|---|---|---|
| CCC(N/N=C/COO)N1CO1 | 136 | -104 |